Isomers, calculated energies in kcal/mol (gas phase, electronic energies; best shapes found; from a machine-learned potential, ±0.6 kcal/mol)

CC#CC(=O)CCC#N < CC#C/C(O)=C/CC#N < CC#C/C(O)=C/C=C=N < CC#CC(=O)C1CC1=N
0.0, 8.9, 30.6, 38.5

CC1N=C(F)CCN1C < C/C=N/C(F)C/C=N/C < C/C=N/C(F)C/C=N\C < CC1[N-]C(F)=CC[NH+]1C
0.0, 14.1, 17.9, 36.9

C[C@H]1CSC[C@H](N)/C1=C\Cl < C[C@H]1CS[C@H]2[C@H](N)[C@@]12CCl < CSCC(C)/C(C=N)=C/Cl < CC(/C=C/Cl)CSCC=N < C=C(C)/C(=C/Cl)C(N)CS
0.0, 6.6, 13.8, 17.0, 18.5

C/C=N/N=C(/C)C#CF < C=C(C#CF)N/N=C/C < C=C(C#CF)/N=N/CC < C=C1/C(=C\F)N1/N=C/C < CCN1CC(C#CF)=N1
0.0, 9.6, 12.2, 15.7, 19.9